Isomers, calculated energies in kJ/mol (gas phase, electronic energies; best shapes found; ±3 kJ/mol)

C=C(C)/N=C(/O)OCC#N  0
C[C@H]1NC(=O)OCC2=N[C@H]21  48
C[C@@H](N=C=O)[C@@H]1N=C1CO  55
C[C@H]1N=C(O)OCC2=N[C@H]21  113
C/C=N/C1(O)OCC2=CN21  298

CC(C)C1(N)CCNC1  0
CNCCC(=N)C(C)C  46
CNCCC(N)=C(C)C  55
C=NCCC(N)C(C)C  57
CC(C)C1(N)[CH-]C[NH2+]C1  284

C=C1SC(=O)C1Br  0
CC(=S)C(Br)=C=O  34
O=C1CC(S)=C1Br  37
C=C(S)C(Br)=C=O  74
C=C=C(Br)C(=O)S  81
C=C1SC1(Br)C=O  94

COCNC(=O)NCCO  0
COCNC1(O)NCCO1  73
COC/N=C(/O)NCCO  86
COC/N=C(\[O-])[NH2+]CCO  123
COC[NH2+]/C([O-])=N/CCO  141